Isomers by computed energy, kcal/mol (gas phase, electronic energies; best shapes found; ±0.6 kcal/mol)

C=C=C(C)C(F)C(=N)C=C < C#C[C@@]1(C)[C@@H](C)C(=N)[C@@H]1F < C/C=C1\NC=C=C(C)C1F
0, 8, 11

---

C[N+]1=C2[BH2-]SC(CC2)CC1 < C[N+]1=C([BH2-]S)CCC=CC1 < B[C@@]12CC[C@@H](CCN1C)S2
0, 6, 13

---

C#CCC/C(C)=C1\C=CC=[O+]1 < C=C=CC1C=C[O+]=C1C(=C)C < C#C[C@@H]1C[C@H](C)c2ccc[o+]21
0, 13, 26

---

CCB(Cl)C=N < [NH2+]=C[B-]1(Cl)CC1 < CC[B-](Cl)=C=[NH2+]
0, 8, 22

---

N=NCCC#CN < N=C=C1CCN1N < NN1CCC12C=N2
0, 5, 12

---

C/C(CN)=C1\CC12CS2 < C/C(CN)=C1/CC12CS2 < CC1(CN)SCC2=C1C2
0, 2, 13